Computed reactions, easiest found (electronic energies, gas phase; relative to separate molecules; products apart, ions in contact; closed-shell steps only; from a machine-learned potential)

CC1=C=NC=NC1
  C#N.C=C(C)C#N   Ea = 62 ± 2 kJ/mol; energy change -138 ± 2 kJ/mol
  CC1[C]N=CN=C1   Ea = 207 ± 2 kJ/mol; energy change 35 ± 2 kJ/mol

* * *

CC[C@]1(Br)COCO[C@H]1Cl
  Br.C/C=C1/COCOC1Cl   Ea = 268 ± 3 kJ/mol; energy change 84 ± 3 kJ/mol
  Br.CCC1=COCOC1Cl   Ea = 275 ± 3 kJ/mol; energy change 60 ± 3 kJ/mol
  CCC(Br)(COC)C(=O)Cl   Ea = 373 ± 3 kJ/mol; energy change 4 ± 3 kJ/mol

* * *

C=C=C/N=C/N.N/C(O)=C\N=O
  C=C/C=N/C(N)O/N=C/C(N)=O   Ea = 33 ± 4 kJ/mol; energy change -228 ± 4 kJ/mol

* * *

C=NC(N)(F)Cl.N#COC1OP1
  CN(P1O[C@H]1OC#N)[C@](N)(F)Cl   Ea = 149 ± 4 kJ/mol; energy change -153 ± 4 kJ/mol
  C=N[C@](F)(Cl)NC(=N)O[C@@H]1OP1   Ea = 199 ± 4 kJ/mol; energy change -115 ± 4 kJ/mol

* * *

CC(N)C#CF.O=C1CCNN1
  CC(N)/C=C(\F)OC1=NNCC1   Ea = 113 ± 4 kJ/mol; energy change -159 ± 4 kJ/mol
  CC(N)/C(=C\F)OC1=CCNN1   Ea = 201 ± 4 kJ/mol; energy change -71 ± 4 kJ/mol

* * *

C=C(C)/N=C/C.N/C=C(/F)P1NO1
  C=C(C)N[C@H](C)[C@](F)(C=N)P1NO1   Ea = 91 ± 4 kJ/mol; energy change -70 ± 4 kJ/mol

* * *

FC1=NC1Cl
  FC1(Cl)C=N1   Ea = 194 ± 2 kJ/mol; energy change -11 ± 1 kJ/mol
  N#CC(F)Cl   Ea = 199 ± 2 kJ/mol; energy change -141 ± 1 kJ/mol

* * *

C=CO[C@H](O)[C@H](C)N=O
  C/C=N/O.C=COC=O   Ea = 127 ± 3 kJ/mol; energy change -41 ± 3 kJ/mol
  CC(C=O)N=O.CC=O   Ea = 147 ± 3 kJ/mol; energy change 18 ± 3 kJ/mol
  CC1=NO[C@@H](C)O[C@@H]1O   Ea = 181 ± 3 kJ/mol; energy change -145 ± 3 kJ/mol
  C=CO.CC(C=O)N=O   Ea = 207 ± 3 kJ/mol; energy change 56 ± 3 kJ/mol

* * *

CCN(C)C(C)(F)CCl
  CCN(C)/C(C)=C/Cl.F   Ea = 144 ± 3 kJ/mol; energy change 65 ± 3 kJ/mol
  C=C(CCl)N(C)CC.F   Ea = 154 ± 3 kJ/mol; energy change 68 ± 3 kJ/mol
  C=C(F)CCl.CCNC   Ea = 308 ± 3 kJ/mol; energy change 117 ± 3 kJ/mol
  C[NH+]1CCCC1(C)F.[Cl-]   Ea = 348 ± 3 kJ/mol; energy change -73 ± 3 kJ/mol
  CC/N=C(/C)CCl.CF   Ea = 369 ± 3 kJ/mol; energy change 88 ± 3 kJ/mol

* * *

CCCC/C(=C/F)OC
  CCCC=C=CF.CO   Ea = 348 ± 3 kJ/mol; energy change 135 ± 3 kJ/mol
  CO.FC=C1CCCC1   Ea = 415 ± 3 kJ/mol; energy change 2 ± 3 kJ/mol
  C=O.CCCC/C=C/F   Ea = 447 ± 3 kJ/mol; energy change 46 ± 3 kJ/mol
  CO[C@]1(CF)CC[C@@H]1C   Ea = 450 ± 3 kJ/mol; energy change 3 ± 3 kJ/mol
  CCCC/C=C(/F)OC   Ea = 455 ± 3 kJ/mol; energy change -22 ± 3 kJ/mol

* * *

C[C@]1([C@@H](Cl)Br)OCNC1=O
  C[C@]1([C@@H](Cl)Br)OCN=C1O   Ea = 226 ± 3 kJ/mol; energy change 37 ± 3 kJ/mol
  C[C@@]1(Br)C(=O)NCO[C@H]1Cl   Ea = 262 ± 3 kJ/mol; energy change -12 ± 3 kJ/mol
  C/C(C(=N)O)=C(/Cl)Br.C=O   Ea = 284 ± 3 kJ/mol; energy change 169 ± 3 kJ/mol
  C[C@]1(Br)OCNC(=O)[C@H]1Cl   Ea = 292 ± 3 kJ/mol; energy change -9 ± 3 kJ/mol
  C=C(C(=O)NCO)C(Cl)Br   Ea = 302 ± 3 kJ/mol; energy change 37 ± 3 kJ/mol
  C[C@H](Br)[C@]1(Cl)OCNC1=O   Ea = 308 ± 3 kJ/mol; energy change -13 ± 3 kJ/mol
  C=NC(=O)[C@](C)(O)[C@@H](Cl)Br   Ea = 318 ± 3 kJ/mol; energy change 79 ± 3 kJ/mol

* * *

CC(=O)SC=O.O=C=C=NCS
  CC(=O)SC(O)SCN=C=C=O   Ea = 159 ± 4 kJ/mol; energy change -43 ± 4 kJ/mol